Computed activation energies (gas phase, no zero-point energy; closed-shell steps only)

{"reactant": "O=C(O)CCC(O)=S", "reactions_kj_mol": [{"product": "O=C(O)CCC(=O)S", "barrier": 125, "error": 2, "type": "[1,3] hydrogen shift"}, {"product": "O=C1CCC(O)(O)S1", "barrier": 166, "error": 2}, {"product": "OC1(O)CCC(=S)O1", "barrier": 183, "error": 2}, {"product": "O=C1CCC(O)(S)O1", "barrier": 192, "error": 2}, {"product": "O.O=C1CCC(=S)O1", "barrier": 212, "error": 2, "type": "loss of water"}, {"product": "OC1=CCC(O)(O)S1", "barrier": 217, "error": 2}, {"product": "OC(=S)CC=C(O)O", "barrier": 333, "error": 2, "type": "[1,3] hydrogen shift"}]}

* * *

{"reactant": "CC(=O)CC(=S)OC(F)(F)F", "reactions_kj_mol": [{"product": "CC(=O)C=C=S.OC(F)(F)F", "barrier": 200, "error": 3}, {"product": "CC(=O)CC(F)=S.O=C(F)F", "barrier": 206, "error": 3}, {"product": "CC(=O)/C=C(\\S)OC(F)(F)F", "barrier": 234, "error": 3, "type": "[1,3] hydrogen shift"}, {"product": "C=C(S)OC(F)(F)F.C=C=O", "barrier": 235, "error": 3, "type": "loss of ketene"}, {"product": "CC(=O)/C=C(/S)OC(F)(F)F", "barrier": 240, "error": 3, "type": "[1,3] hydrogen shift"}, {"product": "CC1(O)C=C(OC(F)(F)F)S1", "barrier": 241, "error": 3}, {"product": "CC(=O)CC(=O)SC(F)(F)F", "barrier": 250, "error": 3, "type": "[1,3] shift of a group"}, {"product": "C=C1CC(S)(OC(F)(F)F)O1", "barrier": 277, "error": 3}, {"product": "CC1=CC(S)(OC(F)(F)F)O1", "barrier": 285, "error": 3}]}

* * *

{"reactant": "CC(=S)[Si](C)(C)C", "reactions_kj_mol": [{"product": "C=CS[Si](C)(C)C", "barrier": 231, "error": 2}, {"product": "C=C(S)[Si](C)(C)C", "barrier": 242, "error": 2, "type": "[1,3] hydrogen shift"}, {"product": "C=[Si](C)C.CC=S", "barrier": 380, "error": 9}, {"product": "C.C=[Si](C)C(C)=S", "barrier": 394, "error": 2, "type": "loss of methane"}]}

* * *

{"reactant": "OCCC=S", "reactions_kj_mol": [{"product": "C=CS.C=O", "barrier": 165, "error": 2, "type": "loss of formaldehyde"}, {"product": "SC1CCO1", "barrier": 191, "error": 1}, {"product": "OC/C=C\\S", "barrier": 210, "error": 1}, {"product": "OC/C=C/S", "barrier": 244, "error": 1}, {"product": "C=CC=S.O", "barrier": 244, "error": 1, "type": "loss of water"}, {"product": "C=C.OC=S", "barrier": 274, "error": 1, "type": "loss of ethylene"}, {"product": "OCC1CS1", "barrier": 279, "error": 8}, {"product": "C1COSC1", "barrier": 316, "error": 2}, {"product": "OSC1CC1", "barrier": 339, "error": 1}, {"product": "C=O.CC=S", "barrier": 386, "error": 1, "type": "loss of formaldehyde"}, {"product": "O=CCC=S.[H][H]", "barrier": 398, "error": 2, "type": "loss of hydrogen"}]}

* * *

{"reactant": "C#CCC(=S)NC(C)=O", "reactions_kj_mol": [{"product": "C#CC/C(S)=N\\C(C)=O", "barrier": 155, "error": 3, "type": "[1,3] hydrogen shift"}, {"product": "C=C=C.CC(=O)N=C=S", "barrier": 227, "error": 3}, {"product": "CC(=O)NC1C=C=CS1", "barrier": 245, "error": 3}]}

* * *

{"reactant": "C=CC(C)=S", "reactions_kj_mol": [{"product": "CC1=CCS1", "barrier": 135, "error": 1, "type": "ring closure (ring of 4)"}, {"product": "C[C@@]12C[C@@H]1S2", "barrier": 242, "error": 2}, {"product": "C=CC(=C)S", "barrier": 246, "error": 2, "type": "[1,3] hydrogen shift"}, {"product": "C=C=C(C)S", "barrier": 266, "error": 2, "type": "[1,3] hydrogen shift"}, {"product": "C/C=C1\\CS1", "barrier": 293, "error": 8}]}

* * *

{"reactant": "CC(=O)CC(=S)Br", "reactions_kj_mol": [{"product": "Br.CC(=O)C=C=S", "barrier": 173, "error": 2, "type": "loss of hydrogen bromide"}, {"product": "C=C(S)Br.C=C=O", "barrier": 221, "error": 2, "type": "loss of ketene"}, {"product": "C/C(O)=C\\C(=S)Br", "barrier": 228, "error": 2, "type": "[1,3] hydrogen shift"}, {"product": "C=C1CC(S)(Br)O1", "barrier": 271, "error": 2}]}

* * *

{"reactant": "NC(=S)CF", "reactions_kj_mol": [{"product": "N=C(S)CF", "barrier": 171, "error": 1, "type": "[1,3] hydrogen shift"}, {"product": "F.N=C1CS1", "barrier": 191, "error": 2, "type": "loss of hydrogen fluoride"}, {"product": "N/C(S)=C\\F", "barrier": 248, "error": 2, "type": "[1,3] hydrogen shift"}, {"product": "C=C(N)SF", "barrier": 329, "error": 8, "type": "[1,3] shift of a group"}, {"product": "[NH3+]/C([S-])=C\\F", "barrier": 360, "error": 2, "type": "[1,3] hydrogen shift"}]}